Substitution at carbon, calculated reaction energy and barrier (gas phase, electronic energies; relative to the pair in contact; products in contact; closed-shell steps only; ±0.03 eV)

(reaction energy, barrier; eV)
C=[N+]([O-])[O-].ClCCBr → O=[N+]([O-])CCCCl.[Br-]: -1.85, 0.63
C=[N+]([O-])[O-].ClCCBr → C=[N+]([O-])OCCCl.[Br-]: -0.66, 0.69
C=[N+]([O-])[O-].ClCCC1CC1 → O=[N+]([O-])CCCC1CC1.[Cl-]: -1.59, 0.79
C=[N+]([O-])[O-].ClCCC1CC1 → C=[N+]([O-])OCCC1CC1.[Cl-]: -0.13, 0.85
C=[N+]([O-])[O-].ClCCBr → C=[N+]([O-])OCCBr.[Cl-]: -0.29, 0.86
C=[N+]([O-])[O-].ClCCC1CC1 → O=[N+]([O-])CCCCl.[CH-]1CC1: 2.33, 3.42